Partners for O=C(F)CC(F)(F)F: lowest calculated barriers found (electronic energies, gas phase; relative to the pair in contact; products in contact; closed-shell steps only; ±0.7 kcal/mol)

| partner | products | barrier (kcal/mol) | reaction energy (kcal/mol) |
|---|---|---|---|
| acetaldehyde enolate | C=CO.[O-]/C(F)=C/C(F)(F)F | 1 | -9 |
| cyanide | N#CC([O-])(F)CC(F)(F)F | 2 | -8 |
| methanethiolate | CS.[O-]/C(F)=C/C(F)(F)F | 3 | -3 |
| acetylium | CC(=O)F.[O+]#CCC(F)(F)F | 18 | 7 |
| borohydride | O=CCC(F)(F)F.[BH3-]F | 22 | -29 |
| chloride | [O-]C(F)(F)CC(F)(F)Cl | 49 | 24 |
| nitronium | O=C(F)O[N+](=O)CC(F)(F)F | 90 | 9 |